Computed reactions, easiest found (electronic energies, gas phase; products apart; closed-shell steps only; machine-learned potential)

**C[C@]1(F)N[C@]1(O)Br**
→ Br.CC1(F)NC1=O: barrier 109 ± 2 kJ/mol; ΔE +50 ± 2 kJ/mol  (loss of hydrogen bromide)
→ CC(F)(Br)C(=N)O: barrier 145 ± 2 kJ/mol; ΔE -104 ± 2 kJ/mol
→ CC(N)(F)C(=O)Br: barrier 145 ± 2 kJ/mol; ΔE -130 ± 2 kJ/mol
→ C[C-](F)/[NH+]=C(\O)Br: barrier 228 ± 9 kJ/mol; ΔE +135 ± 2 kJ/mol  (ring opening)
→ CC1=NC1(O)Br.F: barrier 243 ± 2 kJ/mol; ΔE +61 ± 2 kJ/mol  (loss of hydrogen fluoride)

* * *

**CCN1OCC(Cl)=C1C**
→ CC/N=C(/C)C(Cl)C=O: barrier 192 ± 9 kJ/mol; ΔE -132 ± 3 kJ/mol
→ C=C.CC1=NOCC1Cl: barrier 212 ± 3 kJ/mol; ΔE +37 ± 3 kJ/mol  (loss of ethylene)
→ CC[NH+]1OC=C(Cl)[C-]1C: barrier 285 ± 3 kJ/mol; ΔE +224 ± 3 kJ/mol  (hydrogen shift)

* * *

**CON1CCCNC1=O**
→ CON1CCCN=C1O: barrier 192 ± 3 kJ/mol; ΔE +58 ± 3 kJ/mol  ([1,3] hydrogen shift)
→ C=O.OC1=NCCCN1: barrier 206 ± 3 kJ/mol; ΔE -47 ± 3 kJ/mol  (loss of formaldehyde)
→ CONCCCN=C=O: barrier 327 ± 3 kJ/mol; ΔE +70 ± 3 kJ/mol
→ C=CCN(OC)C(N)=O: barrier 345 ± 3 kJ/mol; ΔE +47 ± 3 kJ/mol
→ C=CCN/C(O)=N/OC: barrier 372 ± 3 kJ/mol; ΔE +99 ± 3 kJ/mol
→ C=CCN(OC)C(=N)O: barrier 391 ± 3 kJ/mol; ΔE +115 ± 3 kJ/mol
→ COCN1CCNC1=O: barrier 394 ± 3 kJ/mol; ΔE -142 ± 3 kJ/mol